Calculated reaction energies (gas phase, no zero-point energy; products apart, ions in contact; closed-shell steps only; from a machine-learned potential)

Start: COC1C=CCC=C1

| product | reaction energy (kJ/mol) |
|---|---|
| C1=CCCC=C1.C=O | 42 ± 1 |
| CO.c1ccccc1 | -81 ± 2 |
| CO[C@H]1[C@H]2C=CC[C@H]21 | 51 ± 1 |
| COC1=C[C@H]2C[C@H]2C1 | 25 ± 1 |
| CO[C@H]1[C@@H]2[C@@H]3C[C@@H]3[C@H]12 | 256 ± 1 |

Start: C[C@H]1N=N[C@H](C)C1(N)SN

| product | reaction energy (kJ/mol) |
|---|---|
| C[C@H]1N=N[C@H](C)C1=[NH2+].N[S-] | 219 ± 9 |
| C[C@H]1N=N[C@H](C)C(N)(N)S1 | 7 ± 3 |

Start: C=CCC(C)(O)N=C

| product | reaction energy (kJ/mol) |
|---|---|
| C=CCC/N=C(/C)O | -35 ± 2 |
| C=CC.C=NC(C)=O | 36 ± 2 |
| C=C/C=C(\C)N=C.O | 50 ± 2 |
| C=CCC(=C)N=C.O | 76 ± 2 |
| C=N[C@]1(C)C[C@H](C)O1 | 10 ± 2 |
| CC1(O)CCCC=N1 | -101 ± 2 |
| C=NC1(C)CCCO1 | -43 ± 2 |

Start: CO[C@H]1OCN(CBr)[C@H]1C

| product | reaction energy (kJ/mol) |
|---|---|
| COC(=O)C(C)N(C)CBr | -60 ± 3 |
| CBr.COC1OCN=C1C | 45 ± 3 |
| C=NCO[C@H](OC)[C@H](C)Br | 67 ± 3 |

Start: N#CC[C@@H]1C=C[C@@H](C2CCC2)C=C1

| product | reaction energy (kJ/mol) |
|---|---|
| C=C=N[C@H]1C=CC=C[C@@H]1C1CCC1 | 129 ± 4 |

Start: C=C1CSC1(C)Cl

| product | reaction energy (kJ/mol) |
|---|---|
| CC1=C(CCl)CS1 | -10 ± 2 |
| C=C1CSC1=C.Cl | 68 ± 2 |
| C=C=C.CC(=S)Cl | 143 ± 2 |

Start: CB1CN(N)C(S)N1C

| product | reaction energy (kJ/mol) |
|---|---|
| CB1C[NH+](N)C([S-])N1C | 45 ± 3 |
| CB1CN(N)C([S-])[NH+]1C | 195 ± 3 |
| CB1C=NC(S)N1C.N | -52 ± 3 |
| CB(CN=N)N(C)CS | 53 ± 3 |

Start: C=C(C)CC(C)(C)/N=N/C

| product | reaction energy (kJ/mol) |
|---|---|
| C=C(C)CN(C)N=C(C)C | 17 ± 3 |
| C=NNC(C)(C)CC(=C)C | 11 ± 3 |